Computed activation energies (electronic energies, gas phase; relative to separate molecules; closed-shell steps only)

CCC(C)/[C:2](=[CH:1]\C)[S:3][NH2:4]>>CCC(C)[C:2]#[C:1]C.[S-:3][NH3+:4]
broken C1–H5, C2–S3; formed N4–H5
barrier 57.9 ± 0.6 kcal/mol

CCC(C)/C(=C\[CH3:1])[S:2][NH2:3]>>CCC(C)C(C=[CH2:1])=[S:2].[NH3:3]
broken C1–H4, S2–N3; formed N3–H4
barrier 63.8 ± 0.6 kcal/mol

CCC(C)/C(S[NH2:2])=[CH:1]\C>>CCC(C)C(=S=[NH:2])[CH2:1]C
broken N2–H3; formed C1–H3
barrier 73.8 ± 0.6 kcal/mol

C[CH:2](/C(=C\[CH3:1])SN)[CH2:3]C>>C/[CH:2]=C(/C=[CH2:1])SN.C[CH3:3]
broken C1–H4, C2–C3; formed C3–H4
barrier 78.1 ± 2.1 kcal/mol


C/C=C/[C@@]1(C)C[C@H](N)[N:1]=C1[OH:2]>>C/C=C/[C@@]1(C)C[C@H](N)[NH:1]C1=[O:2]
broken O2–H3; formed N1–H3
barrier 39.8 ± 0.8 kcal/mol

C/C=C/[C@@]1(C)C[C@H:1]([NH2:2])[N:3]=C1O>>C/C=C/C(C)(C[CH:1]=[NH:2])C(O)=[NH:3]
broken C1–N3, N2–H4; formed N3–H4
barrier 68.5 ± 0.8 kcal/mol

C[C@]1(/[CH:2]=[CH:1]/C)C[C@H](N)N=C1[OH:3]>>C[C@]12C[C@H](N)N=C1[O:3][C@@H:1](C)[CH2:2]2
broken O3–H4; formed C1–O3, C2–H4
barrier 75.3 ± 0.8 kcal/mol


C#CC1=C(C(C)CC)[O:1][NH:2][SiH2:3]1>>C#C/C(C(C(C)CC)=[O:1])=[SiH:3]/[NH2:2]
broken O1–N2, Si3–H4; formed N2–H4
barrier 53.8 ± 0.8 kcal/mol


N=NC1C([CH3:3])=[CH:4]1.NC1OO[C:1]1=[O:2]>>N=N[C@@H]1C(=[CH2:3])[C@H:4]1[C@:1]1([OH:2])OO[C@@H]1N
broken C3–H5; formed C1–C4, O2–H5
barrier 36.9 ± 0.9 kcal/mol